Calculated reactions, lowest barriers found (gas phase, no zero-point energy; products apart; closed-shell steps only)

**C=C(C)C(=C)C(C)=C=CC**
→ C=C/C=C(/C)C(=C)C(=C)C: activation energy 73.1 ± 0.4 kcal/mol; ΔE = -13.7 ± 0.4 kcal/mol  ([1,3] hydrogen shift)
→ C=C(C)/C(C)=C(/C)C#CC: activation energy 73.9 ± 0.4 kcal/mol; ΔE = -1.2 ± 0.4 kcal/mol  ([1,5] hydrogen shift)

---

**N/C(=C/F)C(O)P**
→ N[C@]1(CF)P[C@@H]1O: activation energy 46.2 ± 0.5 kcal/mol; ΔE = -2.9 ± 0.5 kcal/mol
→ N/C(C=P)=C/F.O: activation energy 49.3 ± 0.5 kcal/mol; ΔE = 5.8 ± 0.5 kcal/mol  (loss of water)
→ N[C@]1(CF)P[C@H]1O: activation energy 54.9 ± 2.1 kcal/mol; ΔE = -2.5 ± 0.5 kcal/mol
→ N=C(CF)C(O)P: activation energy 62.0 ± 0.5 kcal/mol; ΔE = -5.5 ± 0.5 kcal/mol  ([1,3] hydrogen shift)

---

**CC1(Cl)NC(CN)=C(F)O1**
→ Cc1nc(CN)c(F)o1.Cl: activation energy 12.0 ± 0.7 kcal/mol; ΔE = -3.7 ± 0.7 kcal/mol  (loss of hydrogen chloride)
→ C/C(Cl)=[NH+]\C(CN)=C(/[O-])F: activation energy 23.3 ± 0.7 kcal/mol; ΔE = 2.6 ± 0.7 kcal/mol  (ring opening)

---

**C=C1C(=O)C1P**
→ C=C=CP.[C-]#[O+]: activation energy 45.8 ± 0.5 kcal/mol; ΔE = -16.2 ± 0.4 kcal/mol  (retro-[2+1] cycloaddition)
→ C=C=CC(=O)P: activation energy 49.5 ± 0.5 kcal/mol; ΔE = -20.2 ± 0.4 kcal/mol

---

**OOC1=C(O)CSO1**
→ O.O=C1CSOC1=O: activation energy 1.9 ± 0.6 kcal/mol; ΔE = -75.5 ± 0.6 kcal/mol  (loss of water)

---

**CC(C)(NO)NCS**
→ CC(C)(NO)[NH2+]C[S-]: activation energy 29.1 ± 0.6 kcal/mol; ΔE = 17.1 ± 0.6 kcal/mol  ([1,3] hydrogen shift)
→ C=NC(C)(C)NO.S: activation energy 42.7 ± 0.6 kcal/mol; ΔE = 16.9 ± 0.6 kcal/mol  (loss of hydrogen sulfide)
→ CC(C)=NO.NCS: activation energy 54.7 ± 0.6 kcal/mol; ΔE = 3.4 ± 0.6 kcal/mol
→ CC(C)(NCS)[NH2+][O-]: activation energy 58.9 ± 0.6 kcal/mol; ΔE = 10.8 ± 0.6 kcal/mol
→ CC(C)(O)NNCS: activation energy 72.0 ± 0.6 kcal/mol; ΔE = -18.0 ± 0.6 kcal/mol